Addition: 15 computed examples (gas phase, no zero-point energy; relative to separate molecules; closed-shell steps only; from a machine-learned potential)

(barrier, reaction energy; kcal/mol)
- C=C1CC1=N.Cc1cn[nH]c1S → C[C@@]1([C@@]2(C)C=NNC2=S)CC1=N: 17.9 ± 0.8, -30.0 ± 0.8
- CN=C=C(O)O.NC(F)=C=C=O → C/N=C(\C(=O)O)C(=C=O)C(N)F: 26.1 ± 0.9, -68.5 ± 0.8
- CB(N)NS.O=C=NC#CO → CB(NS)NC(=O)N=C=CO: 32.4 ± 0.8, -33.6 ± 0.8
- CN1N=NC(N)=C1CN.S=C1C(Br)=NN2CN12 → CN1N=NC(=N)[C@]1(CN)S[C@H]1C(Br)=NN2CN12: 32.4 ± 1.2, 4.2 ± 1.2
- CCCC(C)C.S=C=C1OCP1 → CCC[C@H](C)C[C@H]([S-])C1=[O+]CP1: 38.1 ± 0.9, 9.8 ± 0.9
- Cc1nn(C)[nH]s[nH]1.N#C[C@H]1O[C@H]1O → Cc1ns[nH]n(C)n1C(=N)[C@H]1O[C@H]1O: 39.7 ± 1.0, -8.3 ± 1.0
- O=C1N=CC1O.OC#CPO → OPC#CO[C@H]1N=C(O)[C@H]1O: 40.9 ± 0.9, -15.0 ± 0.8
- CC(Cl)=C=O.N#CB1CO1 → C=C(Cl)C(=O)/N=C/B1CO1: 41.5 ± 0.7, -8.4 ± 0.7
- CO/N=C(/C)Cl.N/N=C1/CO1 → CON[C@](C)(Cl)[C@]1(N=N)CO1: 41.8 ± 0.9, -13.7 ± 0.8
- N=C1CCSC1.O=c1ncc#c[nH]1 → N=C1C[CH-][S+](c2ccnc(=O)[nH]2)C1: 51.5 ± 2.3, -39.5 ± 0.9
- C1=CC2=C(C2)O1.CN(S)C1CO1 → CN(S)[C@]1([C@@]23CC2=CCO3)CO1: 56.5 ± 0.8, -29.1 ± 0.8
- CB(N)NS.O=C=NC#CO → NB(CC(=O)N=C=CO)NS: 59.3 ± 0.8, -29.2 ± 0.8
- N/C=C/SC=O.NP1C/C1=N/O → NCC(NP1C/C1=N/O)SC=O: 68.4 ± 0.8, -13.8 ± 0.8
- CC(=S)ON.Cc1cccnn1 → CC(=S)ON[C@H]1C=CN=N[C@@H]1C: 74.4 ± 0.8, 16.0 ± 0.8
- C=NC(=C)CO.COC([SiH3])=S → C=NC(CO)CCOC([SiH3])=S: 81.0 ± 0.8, -22.8 ± 0.8